Computed reactions and their energies (electronic energies, gas phase; reactants and products apart; closed-shell steps only; machine-learned potential)

reactant: COCC=O.FCCC#CCl
product: COCC(O)C(Cl)=C=CCF
reaction energy: -23.4 ± 0.8 kcal/mol

reactant: COCC=O.FCCC#CCl
product: CO/C=C/O/C(=C/Cl)CCF
reaction energy: -29.2 ± 0.8 kcal/mol

reactant: COCC=O.FCCC#CCl
product: COCC1OC(CCF)=C1Cl
reaction energy: -24.5 ± 0.8 kcal/mol

reactant: COCC=O.FCCC#CCl
product: COCCOC(Cl)=C=CCF
reaction energy: -10.7 ± 0.8 kcal/mol

reactant: COCC=O.FCCC#CCl
product: CO/C=C\O/C(Cl)=C/CCF
reaction energy: -27.1 ± 0.8 kcal/mol

reactant: NC(N)(O)N=O
product: N=O.NC(N)=O
reaction energy: -2.0 ± 2.0 kcal/mol

reactant: NC(N)(O)N=O
product: N.NC(=O)N=O
reaction energy: +2.5 ± 2.0 kcal/mol

reactant: NC(N)(O)N=O
product: N=C(N)O.N=O
reaction energy: +12.9 ± 2.0 kcal/mol

reactant: NC(N)(O)N=O
product: N=C(N)N=O.O
reaction energy: +9.2 ± 0.4 kcal/mol

reactant: NC(N)(O)N=O
product: NC1(O)NN1O
reaction energy: +20.5 ± 0.4 kcal/mol

reactant: C=C1OCC1/C=C\NC
product: C=C=C(/C=C\NC)CO
reaction energy: +3.7 ± 0.6 kcal/mol

reactant: C=C(CC)/C(=C\F)SC
product: CCC1=C(SC)C(F)C1
reaction energy: +1.3 ± 0.6 kcal/mol

reactant: C=C(CC)/C(=C\F)SC
product: C=S.CCC(C)=C=CF
reaction energy: +41.0 ± 0.6 kcal/mol

reactant: C=C(CC)/C(=C\F)SC
product: C=[S+][C-](CF)C(=C)CC
reaction energy: +29.8 ± 0.6 kcal/mol

reactant: C=C(CC)/C(=C\F)SC
product: CS/C(=C/F)C1(C)CC1
reaction energy: +7.5 ± 0.6 kcal/mol

reactant: C=C(CC)/C(=C\F)SC
product: C=C1CC[C@@H](F)[C@H]1SC
reaction energy: -14.8 ± 0.6 kcal/mol

reactant: C=C=CN(CC)C(O)SCC
product: C=C=CN(C=O)CC.CCS
reaction energy: -5.2 ± 0.8 kcal/mol

reactant: C=C=CN(CC)C(O)SCC
product: CCSC1OC(C)=CN1CC
reaction energy: -26.4 ± 0.8 kcal/mol

reactant: C=C=CN(CC)C(O)SCC
product: C#CCN(CC)C(O)SCC
reaction energy: +3.2 ± 0.8 kcal/mol

reactant: C=CC(P)OC.C[C@@H](P)[C@H](O)S
product: CO[C@@H](P)CC[C@](C)(P)[C@H](O)S
reaction energy: -22.2 ± 0.8 kcal/mol